Isomers by computed energy, eV (gas phase, no zero-point energy; best shapes found)

C1CC[SiH2]C1 < C[SiH]1CCC1 < C=CC[SiH2]C < C[SiH2]C1CC1 < C[C@H]1C[Si@H]1C
0.00, 0.28 ± 0.02, 0.50 ± 0.02, 0.77 ± 0.02, 0.93 ± 0.02

CCC(=O)O[SiH2]P(C)C < CP[Si@H]1CC[C@](C)(O)O1 < CP(C)[Si@H]1CC[C@@H](O)O1 < CP(C)[SiH2]CCC(=O)O
0.00, 0.04 ± 0.03, 0.10 ± 0.03, 0.98 ± 0.03

CN(C)/C=[NH+]/CCC(C)(C)C < C[N+](C)=CC(CN)C(C)(C)C < CN(C)CC(C=[NH2+])C(C)(C)C
0.00, 0.50 ± 0.03, 1.22 ± 0.03

CC(=N)C(C)SB/C(F)=N\SP < CC(=N)C1C[S+]1[BH2-]/C(F)=N\SP < C/C(N)=C1/C[S+]1[BH2-]/C(F)=N\SP
0.00, 1.12 ± 0.04, 1.70 ± 0.04

C/C(=C(\O)C=O)C(C)C < C=C(/C(O)=C/O)C(C)C < C/C(=C1\OC1O)C(C)C < CC(C)[C@]1(C)C(=O)[C@H]1O
0.00, 0.64 ± 0.02, 1.35 ± 0.02, 1.39 ± 0.02

CCC(O)/C(=C/O)C(=S)Br < CCC(O)/C(C=O)=C(/S)Br < CC[C@H]1O[C@H](O)[C@H]1C(=S)Br < CC[C@H]1O[C@@](S)(Br)/C1=C\O < CC[C@H]1O[C@@]1(CO)C(=S)Br
0.00, 0.05 ± 0.03, 0.45 ± 0.03, 0.73 ± 0.03, 0.81 ± 0.03